Computed reactions and their energies (gas phase, electronic energies; ±0.5 kcal/mol)

From NC12CN(CS1)C2
  C=[N+]([CH2-])CC(N)=S   ΔE +20.1 kcal/mol
  [NH2+]=C1CN(C[S-])C1   ΔE +42.7 kcal/mol  (ring opening)
  NC1=CN(CS)C1   ΔE +11.0 kcal/mol
  C=NCC(=S)CN   ΔE -1.5 kcal/mol
  CN1CSC(=N)C1   ΔE -21.3 kcal/mol